Calculated reactions, lowest barriers found (gas phase, electronic energies; products apart; closed-shell steps only; from a machine-learned potential)

Reactions of CC(C)=C(C#CS)C(C)O

| product | reaction energy (kJ/mol) | barrier (kJ/mol) |
|---|---|---|
| CC(C)=C(C=C=S)C(C)O | -38 ± 3 | 174 ± 3 |
| CC(C)=C=C=CS.CC=O | 94 ± 3 | 211 ± 3 |
| C=CC(C#CS)=C(C)C.O | 50 ± 3 | 287 ± 3 |
| CC(C)=C1C(S)=COC1C | -103 ± 3 | 292 ± 3 |
| CC(C)=C1[C@@H](C)O[C@@H]1[C]S | 163 ± 3 | 295 ± 3 |

* * *

Reactions of CC(C)=C(Cl)C(C)F

| product | reaction energy (kJ/mol) | barrier (kJ/mol) |
|---|---|---|
| C=C(C)/C(Cl)=C/C.F | 43 ± 2 | 235 ± 3 |
| C=CC(Cl)=C(C)C.F | 48 ± 2 | 258 ± 2 |
| CC(C)=C(F)C(C)Cl | -3 ± 2 | 295 ± 3 |
| CC(C)=C=C(C)F.Cl | 125 ± 2 | 300 ± 2 |
| C/C(Cl)=C(\C)C(C)F | -7 ± 2 | 355 ± 2 |
| C.C=C(C)/C(Cl)=C/F | 97 ± 2 | 357 ± 9 |

* * *

Reactions of C/C=C/CC1NO1

| product | reaction energy (kJ/mol) | barrier (kJ/mol) |
|---|---|---|
| C=CC(C)NC=O | -249 ± 2 | 160 ± 2 |
| C/C=C/CNC=O | -251 ± 2 | 166 ± 9 |
| C=CC(C)OC=N | -186 ± 2 | 174 ± 2 |
| C/C=C/C/C=[NH+]/[O-] | -20 ± 2 | 190 ± 2 |
| C/C=C/C=C\NO | -32 ± 2 | 270 ± 2 |

* * *

Reactions of C=C(Cl)C(C)CSC

| product | reaction energy (kJ/mol) | barrier (kJ/mol) |
|---|---|---|
| C=C=C(C)CSC.Cl | 116 ± 2 | 291 ± 2 |
| C#CC(C)CSC.Cl | 131 ± 2 | 296 ± 2 |
| C=C(C)C(=C)Cl.CS | 83 ± 2 | 322 ± 3 |
| C=C(Cl)CC(C)SC | 0 ± 2 | 403 ± 3 |
| C[C@@H]1CSCC[C@@H]1Cl | -96 ± 2 | 409 ± 2 |
| C=C(Cl)C(CC)SC | -3 ± 2 | 413 ± 3 |